Lowest calculated barriers found (gas phase, electronic energies; reactants and products apart; closed-shell steps only; from a machine-learned potential)

Reactions of CC#CC[O+](C)C(C)=O

| product | reaction energy (kcal/mol) | barrier (kcal/mol) |
|---|---|---|
| C=C(O)[O+](C)CC#CC | +20.6 ± 0.4 | 82.7 ± 0.4 |

* * *

Reactions of CON1CC1=O.Nc1occc1F

| product | reaction energy (kcal/mol) | barrier (kcal/mol) |
|---|---|---|
| CON1C[C@]1(O)[C@]1(F)C=COC1=N | -25.9 ± 0.9 | 23.1 ± 0.9 |
| CON1C[C@]1(O)[C@@]1(F)C=COC1=N | -25.6 ± 0.9 | 25.4 ± 0.9 |

* * *

Reactions of C=NC(C)(C)C(F)ON

| product | reaction energy (kcal/mol) | barrier (kcal/mol) |
|---|---|---|
| CC1(C)NCNOC1F | -14.6 ± 0.6 | 53.0 ± 0.6 |

* * *

Reactions of SC1=C2N[C@H]2CN[C@H]1CCl

| product | reaction energy (kcal/mol) | barrier (kcal/mol) |
|---|---|---|
| S=C1[C@H](CCl)NC[C@@H]2N[C@H]12 | -32.4 ± 0.7 | 45.3 ± 0.7 |
| SC1=CN=CCNC1CCl | -33.7 ± 0.7 | 56.9 ± 0.7 |
| C=CNC(CCl)C(S)=C=N | -18.3 ± 0.7 | 68.0 ± 0.7 |
| C=N.S/C(=C\CCl)C1=CN1 | +46.9 ± 0.7 | 69.5 ± 0.7 |
| SC1=C2[NH2+][C@H]2[CH-]N[C@H]1CCl | +59.9 ± 2.1 | 71.8 ± 0.8 |